Easiest reactions found, calculated (electronic energies, gas phase; products apart; closed-shell steps only; machine-learned potential)

**CC12CN1SN2NCN=O**
- C/C(CN=S)=N\NCN=O: Ea = 14 ± 1 kcal/mol, energy change -18 ± 2 kcal/mol
- CC12CN1SN2N/C=N/O: Ea = 60 ± 1 kcal/mol, energy change -20 ± 1 kcal/mol  ([1,3] hydrogen shift)

---

**C=C(NC)C1CCO1**
- C=CC(=C)NC.C=O: Ea = 60 ± 1 kcal/mol, energy change 11 ± 1 kcal/mol  (retro-[2+2] cycloaddition)
- C=C.C=C(C=O)NC: Ea = 62 ± 1 kcal/mol, energy change 3 ± 1 kcal/mol  (retro-[2+2] cycloaddition)
- C=C(/C=C/CO)NC: Ea = 90 ± 1 kcal/mol, energy change -9 ± 1 kcal/mol
- C=NC(=C)C(O)CC: Ea = 90 ± 2 kcal/mol, energy change -10 ± 1 kcal/mol

---

**C#CN(C=C)/C=C(/C)CNC**
- C=CN(C=C)/C=C(C)\C=N\C: Ea = 56 ± 2 kcal/mol, energy change -31 ± 1 kcal/mol